Substituent effects on [R]C=NOC(=O)CCF, calculated (electronic energies, gas phase; products apart; lowest routes found; from a machine-learned potential, ±4 kJ/mol)

R = 4-cyanophenyl: N#Cc1ccc(/C=N/OC(=O)CCF)cc1 → N#Cc1ccc(C#N)cc1.O=C(O)CCF

| R | barrier (kJ/mol) | reaction energy (kJ/mol) |
|---|---|---|
| acetamido | 148 | -133 |
| methylthio | 153 | -124 |
| 2-furyl | 155 | -128 |
| 4-pyridyl | 160 | -133 |
| 4-cyanophenyl | 170 | -132 |